Computed reactions, easiest found (electronic energies, gas phase; closed-shell steps only; machine-learned potential)

{"reactant": "O=C1OCCCN=C1F", "reactions_kcal_mol": [{"product": "C=CC/N=C(/F)C(=O)O", "reaction_energy": 4.7, "barrier": 59.4, "error": 0.6}, {"product": "O=C=C(F)/N=C\\CCO", "reaction_energy": 39.8, "barrier": 66.8, "error": 0.7}, {"product": "O=CCC/N=C(/F)C=O", "reaction_energy": 14.0, "barrier": 72.3, "error": 0.7}, {"product": "OC1=C(F)N=CCCO1", "reaction_energy": 17.2, "barrier": 82.7, "error": 2.1, "type": "[1,5] hydrogen shift"}, {"product": "O[C@@]12OC[C@@H]1CN=C2F", "reaction_energy": 14.3, "barrier": 91.4, "error": 0.6}, {"product": "O=C1O[C@@H]2CCN[C@]12F", "reaction_energy": -1.9, "barrier": 92.3, "error": 0.6}]}